Calculated reactions, lowest barriers found (gas phase, electronic energies; relative to the pair in contact; products in contact; machine-learned potential, ±0.6 kcal/mol)

Reactant: C[C+](C)C.O=C=CC1CCC1
Product: C[C@H]1C[C@H](C)C(C)(C)[C@@H]1C#[O+]
Barrier: 17 kcal/mol
Reaction energy: -67 kcal/mol

Reactant: C=C[O-].CN(C)/C=C/CCl
Product: C=COC(C=C)N(C)C.[Cl-]
Barrier: 9 kcal/mol
Reaction energy: -21 kcal/mol

Reactant: CC#[O+].CN(C)/C=C/C(F)(F)F
Product: CC(=O)F.C[N+](C)=CC=C(F)F
Barrier: 6 kcal/mol
Reaction energy: -29 kcal/mol

Reactant: C=C(C)/C=C\N(C)C.[NH4+]
Product: C=C(C)CC=[N+](C)C.N
Barrier: 3 kcal/mol
Reaction energy: -19 kcal/mol

Reactant: C=C(C)/C=C\N(C)C.[NH4+]
Product: CC(C)=CC=[N+](C)C.N
Barrier: 5 kcal/mol
Reaction energy: -24 kcal/mol